Calculated reaction energies (gas phase, no zero-point energy; reactants and products apart; ±0.03 eV)

reactant: CS/C(C)=N\N.O=C(F)ON1NO1
product: CS[C@](C)(N=N)[C@@](O)(F)ON1NO1
reaction energy: +0.26 eV

reactant: CS/C(C)=N\N.O=C(F)ON1NO1
product: CS/C(C)=N\NC(O)(F)ON1NO1
reaction energy: -0.34 eV

reactant: COC(C)(S)C(=O)SC
product: CO.CSC(=O)C(C)=S
reaction energy: +0.65 eV

reactant: COC(C)(S)C(=O)SC
product: COC1(C)SC1=O.CS
reaction energy: +1.28 eV

reactant: COC(C)(S)C(=O)SC
product: COC(C)([S-])C(=O)[SH+]C
reaction energy: +1.90 eV

reactant: COC(C)(S)C(=O)SC
product: COC(C)=S.CS.[C-]#[O+]
reaction energy: +0.76 eV

reactant: COC(C)(S)C(=O)SC
product: C=O.CS/C(O)=C(/C)S
reaction energy: +1.26 eV

reactant: COC(C)(S)C(=O)SC
product: C=C(S)C(=O)SC.CO
reaction energy: +0.72 eV

reactant: COC(C)(S)C(=O)SC
product: CO[C@]1(C)S[C@]1(O)SC
reaction energy: +0.69 eV

reactant: C#CCN/N=C(\N)S
product: C#CCNNC(N)=S
reaction energy: -0.57 eV

reactant: C#CCN/N=C(\N)S
product: C#CCN/N=C(\[NH3+])[S-]
reaction energy: +0.80 eV

reactant: C#CCN/N=C(\N)S
product: C#C.C=N/N=C(\N)S
reaction energy: +0.66 eV

reactant: CC/C=C(\CCO)OC(F)=S
product: CCC=C=CCO.O=C(F)S
reaction energy: +0.71 eV

reactant: CC/C=C(\CCO)OC(F)=S
product: C=C(CCC)OC(F)=S.C=O
reaction energy: +0.78 eV

reactant: CC/C=C(\CCO)OC(F)=S
product: CCC(C(=O)CCO)C(F)=S
reaction energy: -0.61 eV

reactant: CC/C=C(\CCO)OC(F)=S
product: CC/C=C(/O)CCOC(F)=S
reaction energy: -0.28 eV

reactant: CC/C=C(\CCO)OC(F)=S
product: CCCC1(OC(F)=S)CCO1
reaction energy: +0.11 eV